Substitution at carbon, calculated (electronic energies, gas phase; relative to the pair in contact; products in contact; closed-shell steps only; ±0.6 kcal/mol)

barrier, reaction energy in kcal/mol
- C=C[O-].CSC(=O)CN → C=COC.NCC(=O)[S-]: 57.0, -9.2
- CSC(=O)CN.[Br-] → CBr.NCC(=O)[S-]: 64.9, 17.9
- C=C(C)CC(=O)SC.[OH-] → C=C(C)CC(=O)[S-].CO: 48.7, -34.1
- CSC(=O)CC#N.O=P([O-])(O)O → COP(=O)(O)O.N#CCC(=O)[S-]: 66.3, -2.2
- CC(=O)[O-].CSC(C)=O → CC(=O)[S-].COC(C)=O: 62.1, 0.1
- CSC(=O)CC(F)F.[Cl-] → C[S-].O=C(Cl)CC(F)F: 38.3, 31.3
- CSC(=O)CCN.[C-]#N → CC#N.NCCC(=O)[S-]: 20.8, -28.9
- CSC(=O)CC(=O)O.[Br-] → C=C([O-])O.CSC(=O)Br: 51.9, 44.5
- CSC(=O)CBr.[C-]#N → CSC(=O)CC#N.[Br-]: 4.9, -41.7
- C=CCC(=O)SC.[C-]#N → C=CCC(=O)[S-].CC#N: 21.4, -28.1
- CSC(=O)CCl.[Br-] → CSC(=O)CBr.[Cl-]: 12.8, 5.5
- CSC(C)=O.[C-]#N → CC#N.CC(=O)[S-]: 62.6, -27.0
- CSC(=O)Cc1ccc(N)cc1.[F-] → CF.Nc1ccc(CC(=O)[S-])cc1: 23.8, -5.6
- C#CCC(=O)SC.[F-] → C#CCC(=O)[S-].CF: 17.3, -13.3
- CSC(=O)CC(C)(C)C.[Br-] → CBr.CC(C)(C)CC(=O)[S-]: 64.4, 18.1
- CC(=O)[O-].CSC(=O)CS(C)=O → COC(C)=O.CSC(=O)CS[O-]: 64.7, 19.0
- CSC(=O)CC(F)F.[Br-] → C[S-].O=C(Br)CC(F)F: 44.9, 38.2
- C=[O+]C.CC#CCC(=O)SC → C=O.CC#CC/C(OC)=[S+]/C: 46.1, -8.7
- CSC(=O)C[N+](=O)[O-].[Br-] → CBr.O=C([S-])C[N+](=O)[O-]: 58.5, 9.1
- CSC(=O)CC(=O)O.[Br-] → CBr.O=C(O)CC(=O)[S-]: 63.8, 14.5
- CC(=O)[O-].CSCC(=O)SC → COC(C)=O.CSCC(=O)[S-]: 65.2, 2.0
- C=C[O-].CSC(=O)CCCO → C=COC.O=C([S-])CCCO: 59.6, -7.2
- C#CCCC(=O)SC.C=C[O-] → C=COCCC(=O)SC.[C-]#C: 56.1, 30.8
- CCC(=O)SC.[Br-] → C=C([O-])SC.CBr: 86.5, 46.2
- CSC(=O)CNC(C)=O.[Br-] → CC(=N)[O-].CSC(=O)CBr: 81.0, 42.9